Calculated reaction energies (electronic energies, gas phase; ±0.6 kcal/mol)

reaction, reaction energy (kcal/mol)
N#CSC(=O)C1CS1>>N#CSC(=O)/C=C/S,-1.7
N#CSC(=O)C1CS1>>N#CSC(=O)CC=S,2.6
N#CSC(=O)C1CS1>>C=C(S)C(=O)SC#N,0.9